[4+2] cycloaddition, calculated (electronic energies, gas phase; relative to separate molecules)

(barrier, reaction energy; kcal/mol)
- OB(O)c1ccco1.c1cc[nH]c1 → OB(O)C1=C[C@@H]2[C@H](O1)[C@@H]1C=C[C@H]2N1: 41.9 ± 0.9, 13.8 ± 0.9
- Brc1ccco1.C=C/C=C/OC → CO[C@@H]1C=CC[C@H]2C=C(Br)O[C@H]21: 30.1 ± 0.8, -23.4 ± 0.8
- C=C(S)CNC.N#CN=C1C=C1 → CNCC1(S)CC2(C=C2)N=C=N1: 24.5 ± 0.8, 3.2 ± 0.9
- C=C/C=C\OC.C=O → COC1C=CCCO1: 20.0 ± 0.3, -34.4 ± 0.3
- C#N.Nc1ccco1 → N[C@@]12C=C[C@@H](C=N1)O2: 29.8 ± 0.6, 10.0 ± 0.6
- C1=NC2=C(CS2)O1.CC(=O)N1NO1 → C[C@@]1(N2NO2)O[C@@]23CSC2=N[C@@H]1O3: 21.0 ± 0.9, -11.0 ± 0.9
- C=CC(=C)OC.c1ccoc1 → COC1=CC[C@@H]2OC=C[C@@H]2C1: 30.7 ± 0.5, -25.6 ± 0.5
- C#N.CC(=O)c1ccco1 → CC(=O)[C@@]12C=C[C@@H](C=N1)O2: 35.5 ± 0.7, 18.4 ± 0.7
- C=C/C=C/OC.O=Cc1cccs1 → CO[C@@H]1C=CC[C@@H]2C=CS[C@@]21C=O: 28.3 ± 1.0, -12.6 ± 0.9
- C=CC(=C)OC.O=C[SiH3] → COC1=CCC([SiH3])OC1: 24.4 ± 0.6, -29.3 ± 0.6